NC(=O)CC(N)=O with 7 partners: lowest computed barriers found (gas phase, electronic energies; reactants and products apart; closed-shell steps only; ±3 kJ/mol)

| partner | products | barrier (kJ/mol) | reaction energy (kJ/mol) |
|---|---|---|---|
| formonitrile oxide | N=C(CC(N)=O)O/C=N\O | 61 | -47 |
| hydrogen chloride | N[C@@]1(Cl)C[C@](N)(O)O1 | 134 | 125 |
| methyl hydroperoxide | COOC(=O)CC(N)=O.N | 154 | 5 |
| methyl vinyl ether | COC(C)OC(=N)CC(N)=O | 156 | -25 |
| methylamine | CNC(N)(O)CC(N)=O | 158 | 6 |
| phosphine | NC(=O)CC(N)(O)P | 224 | 23 |
| trimethylphosphine | CP(C)CC(N)(O)CC(N)=O | 304 | 8 |